Loss of hydrogen sulfide, calculated (electronic energies, gas phase; products apart; closed-shell steps only; ±3 kJ/mol)

reaction energy in kJ/mol
CC1N(C)[SiH2]CC1(S)S → CC1C(=S)C[SiH2]N1C.S: 61
CC1N(C)[SiH2]CC1(S)S → CC1C(S)=C[SiH2]N1C.S: 63
CC/C(C(=O)F)=C(/O)S → CCC(=C=O)C(=O)F.S: 83
C=CC(=N)C(C)/N=C(/C)S → C=C=NC(C)C(=N)C=C.S: 145
CCN(C)B(C)C(C)S → C=CB(C)N(C)CC.S: 85
CC[C@@H](S)[C@@H](C)C1CC1 → C/C=C\C(C)C1CC1.S: 88